Easiest reactions found, calculated (gas phase, no zero-point energy; reactants and products apart)

product, reaction energy, barrier (eV)

Reactions of C=CC.CC(=O)O
CC(=O)OC(C)C	-0.81 ± 0.01	1.39 ± 0.01
CCCOC(C)=O	-0.66 ± 0.01	1.68 ± 0.01
C=CCC(C)(O)O	0.01 ± 0.01	1.86 ± 0.01
C=C(O)OCCC	0.46 ± 0.01	2.21 ± 0.01

Reactions of C=C/C=C/[Si](C)(C)C.O=COO
C=C[C@@H]1O[C@H]1[Si](C)(C)C.O=CO	-1.93 ± 0.04	0.63 ± 0.04

Reactions of C=C/C=C/c1ccc(C#N)cc1.CS
C/C=C\C(SC)c1ccc(C#N)cc1	-0.74 ± 0.04	1.42 ± 0.04
CSC(C)/C=C/c1ccc(C#N)cc1	-0.92 ± 0.04	1.83 ± 0.10
CSCC/C=C/c1ccc(C#N)cc1	-0.80 ± 0.04	2.31 ± 0.04

Reactions of C#C/C=C/C=C/OC(F)(F)F
C#C[C@@H]1C=C[C@H]1OC(F)(F)F	0.55 ± 0.03	1.66 ± 0.03
C=C1C=CC=C1OC(F)(F)F	-1.34 ± 0.03	3.86 ± 0.03
C=C=CC=C=COC(F)(F)F	0.76 ± 0.03	4.23 ± 0.03

Reactions of C=C/C(C#CBr)=C/C
CC1CC=C1C#CBr	0.43 ± 0.02	1.91 ± 0.02
C=CC(=C=CBr)C=C	0.00 ± 0.03	2.02 ± 0.03

Reactions of OCC=C(O)O
C=CC(=O)O.O	-0.44 ± 0.01	0.99 ± 0.01
O.O=C=CCO	0.68 ± 0.01	2.11 ± 0.01
O=C(O)CCO	-1.05 ± 0.01	2.26 ± 0.01
O=C(O)/C=C\O.[H][H]	0.00 ± 0.01	2.46 ± 0.01
C=C=C(O)O.O	1.51 ± 0.01	3.50 ± 0.01

Reactions of C/C=C/C.C1=CCC=C1
C[C@@H]1[C@@H](C)[C@H]2C=C[C@@H]1C2	-1.14 ± 0.02	0.93 ± 0.02
C=C[C@@H](C)[C@H]1C=CCC1	-0.75 ± 0.02	2.12 ± 0.09
C[C@@H]1CC[C@H]2CC=C[C@H]21	-1.55 ± 0.02	3.25 ± 0.02

Reactions of C/C=C\OC.CN
CCC(NC)OC	-0.96 ± 0.02	2.36 ± 0.02
CNC(C)COC	-0.79 ± 0.02	2.41 ± 0.02
CCC(CN)OC	-1.00 ± 0.02	3.99 ± 0.02